Isomers by computed energy, kcal/mol (electronic energies, gas phase; best shapes found; from a machine-learned potential)

C=CC(CC=O)C(=O)OC < COC1=C[C@@H]2CO[C@@H](C2)O1 < C=COC/C=C\C(=O)OC
0.0, 10.2 ± 0.4, 14.1 ± 0.4

C[C@@]1(C=O)CCNN[C@H]1N < CC(C=O)CCNNC=N < CC(C=N)(C=O)CCNN
0.0, 7.9 ± 0.7, 16.9 ± 0.7

C=CC(CC=O)COC < C=COCCC1COC1 < C=COC/C=C/COC < C/C=[O+]\[CH-]/C=C/COC
0.0, 16.1 ± 0.4, 17.0 ± 0.4, 53.4 ± 0.4

C1N=C2CCC(S1)S2 < C=NC(=S)CCC=S < SC1CC=C=NCS1 < C=N[C-]1CCC2S[S+]12
0.0, 5.1 ± 0.6, 15.8 ± 0.6, 16.5 ± 0.6

BCNC(C)CC(C)=N < BCNC(C)CC(=C)N < BCNC(C)/C=C(/[CH2-])[NH3+]
0.0, 1.9 ± 0.6, 58.0 ± 0.6

OCCC1=CCCCO1 < C[C@@H]1C=CO[C@@H]1CCO < C=CO[C@@H]1CC[C@@H](O)C1 < O=CCC/C=C\CCO < O=CCC/C=C/CCO < C=COC1CCOCC1 < C=CO[C@@H]1CCO[C@H]1C < C=CO[C@@H]1CCO[C@@H]1C < C=CC1CCOCCO1 < C=COC(C=C)CCO < OCC[C@@H]1O[C@@H]2CC[C@H]12
0.0, 5.8 ± 0.4, 6.1 ± 0.4, 9.1 ± 0.4, 10.6 ± 0.4, 12.1 ± 0.4, 12.4 ± 0.4, 15.3 ± 0.4, 21.8 ± 0.4, 25.4 ± 0.4, 33.3 ± 0.4

CN(C)/C=C/CCC=O < C=CC(CC=O)N(C)C < C=COC(C=C)N(C)C < CN(C)[C@@H]1O[C@@H]2CC[C@H]12
0.0, 7.5 ± 0.6, 18.2 ± 0.6, 23.6 ± 0.6

C=C1OC(C)NC1=N < C=C(C#N)OC(C)N < CC1NCC(=C=N)O1
0.0, 7.7 ± 0.6, 29.4 ± 0.6

C/C=C/C(CN)CC=O < C=COC(C)/C=C/CN < C/C=[O+]\[C-](C)/C=C/CN
0.0, 17.1 ± 0.6, 56.2 ± 2.1

CC1(Br)CC(=S)CO1 < C=C(Br)SCC(C)=O < C[C@@]12C[C@@](Br)(CO1)S2 < C=C(C)OCC(=S)Br < C=C(C)O/C=C(/S)Br < CC(C)=[O+]/C=C(/[S-])Br
0.0, 8.1 ± 0.6, 13.9 ± 0.6, 22.7 ± 0.6, 25.2 ± 0.6, 46.7 ± 0.6